Loss of water, calculated (gas phase, no zero-point energy; closed-shell steps only; ±0.6 kcal/mol)

barrier in kcal/mol
- CC1=C=CC[C@@H](C)[C@]1(C)O → CC1=C=CCC(C)=C1C.O: 70
- CC/C(O)=C(\C[SiH3])NO → CCC(=O)C(=N)C[SiH3].O: 20
- CN1CC(O)NCS1 → CN1CC=NCS1.O: 56
- CC(=O)C(C)(O)CF → C=C(CF)C(C)=O.O: 74
- CN/C=C(\O)PO → CNC=C=PO.O: 67
- C#CC(N)(O)C(C)C → C#CC(N)=C(C)C.O: 60
- C=CCC(=O)C(N)(O)S → C=CCC(=O)C(N)=S.O: 37
- C=C(O)Br → C#CBr.O: 85
- C/C=N\CC=C(O)O → C/C=N\CC=C=O.O: 55
- CCC(O)(Br)CC → C/C=C(\Br)CC.O: 77
- CC/C=C/N(O)CO → CCC=C=NCO.O: 74
- O[C@@H]1N[C@@]1(S)C(F)(Cl)Cl → FC(Cl)(Cl)C1(S)C=N1.O: 62
- CCC(O)(OC)[SiH](C)C → CCC(OC)=[Si](C)C.O: 73
- CC[C@@](C)(Br)[C@@](N)(O)CCO → CCC(C)(Br)/C(N)=C\CO.O: 61
- CO/C=C(/N)NCCO → C=CN/C(N)=C\OC.O: 78
- CC[C@@](C)(Br)[C@@](N)(O)CCO → CCC(C)(Br)C(=N)CCO.O: 56
- CN1NCC(C)(O)C1=C=O → C=C1CNN(C)C1=C=O.O: 64
- CC/C(C#N)=C\CO → C=C=C(C#N)CC.O: 77
- C[C@@H](O)[C@](C)([SiH3])CCl → C=CC(C)([SiH3])CCl.O: 67
- CCO[C@@](C)(CS)[C@@H](C)O → C=CC(C)(CS)OCC.O: 72